Calculated reactions (electronic energies, gas phase; relative to separate molecules; machine-learned potential, ±1.5 kJ/mol)

Reactions of Cl.N/C=C\O

| product | barrier (kJ/mol) | kind |
|---|---|---|
| [Cl-].[NH2+]=CCO | 34 | hydrogen transfer between molecules |
| Cl.NCC=O | 58 |  |
| N.O/C=C\Cl | 198 |  |